Calculated reactions (gas phase, electronic energies; relative to separate molecules; products apart, ions in contact; closed-shell steps only)

reactant: C/N=C(/O)[NH2:1].S=[C:2]1SS[O:3]1
product: C/N=C(/O)[NH:1][C:2](=S)SS[OH:3]
bonds: broken N1-H4, C2-O3; formed N1-C2, H4-O3
barrier: 148 ± 3 kJ/mol
reaction energy: -114 ± 3 kJ/mol

reactant: CCC[C@@:1]([C@H]1CN1)([F:2])[CH2:3]C
product: CCC/[C:1](C1CN1)=[CH:3]\C.[FH:2]
bonds: broken C1-F2, C3-H4; formed F2-H4
barrier: 245 ± 3 kJ/mol
reaction energy: 68 ± 3 kJ/mol

reactant: CCC[C@:1](CC)([F:2])[C@H:3]1CN1
product: CCC/[C:1](CC)=[C:3]1/CN1.[FH:2]
bonds: broken C1-F2, C3-H4; formed F2-H4
barrier: 280 ± 3 kJ/mol
reaction energy: 104 ± 3 kJ/mol

reactant: CCC[C@@](F)(CC)[C@H:1]1[CH2:2][NH:3]1
product: CCCC(F)(CC)/[CH:1]=[N:3]/[CH3:2]
bonds: broken C1-C2, N3-H4; formed C2-H4
barrier: 284 ± 3 kJ/mol
reaction energy: -37 ± 3 kJ/mol

reactant: C[C:2](O)(O)[CH2:1]C(O)=[OH+]
product: C[C:2](O)=[OH+].OC(O)=[CH2:1]
bonds: broken C1-C2
barrier: 122 ± 1 kJ/mol
reaction energy: 95 ± 1 kJ/mol

reactant: C[C:1](CC(=[OH+])[OH:4])([OH:2])[OH:3]
product: C[C:1](CC(O)=[O:4])=[OH+:3].[OH2:2]
bonds: broken C1-O2, O3-H5, O4-H6; formed O2-H5, O3-H6
barrier: 130 ± 1 kJ/mol
reaction energy: -8 ± 1 kJ/mol

reactant: CC(O)(O)C[C:1]([OH:2])=[OH+:3]
product: CC(O)(O)C[C:1]#[O+:2].[OH2:3]
bonds: broken C1-O3, O2-H4; formed O3-H4
barrier: 274 ± 1 kJ/mol
reaction energy: 107 ± 1 kJ/mol

reactant: CC[C@:1]1(C)[C:2]2=N[C@@:3]12F
product: CC/[C:1](C)=[C:3](\F)[N+]#[C-:2]
bonds: broken C1-C2, C2-C3
barrier: 4 ± 2 kJ/mol
reaction energy: -179 ± 2 kJ/mol

reactant: CC[C@:1]1(C)[C:2]2=N[C@@:3]12F
product: CC[C:1](C)=[C:2]=N[C:3]F
bonds: broken C1-C3, C2-C3
barrier: 104 ± 2 kJ/mol
reaction energy: -8 ± 2 kJ/mol